Calculated reactions, lowest barriers found (electronic energies, gas phase; products apart; machine-learned potential, ±0.5 kcal/mol)

Start: N/C=C1/COC1F
* F.N=CC1=COC1, barrier 29.6 kcal/mol   ΔE = 16.9 kcal/mol
* C=C(C=N)C=O.F, barrier 39.2 kcal/mol   ΔE = -7.2 kcal/mol
* N=C[C@@H]1CO[C@H]1F, barrier 64.2 kcal/mol   ΔE = -3.2 kcal/mol